Easiest reactions found, calculated (gas phase, electronic energies; products apart; ±0.5 kcal/mol)

Reactions of OC1(F)NCCO1

| product | barrier (kcal/mol) | reaction energy (kcal/mol) | kind |
|---|---|---|---|
| F.O=C1NCCO1 | 21 | -7 | loss of hydrogen fluoride |
| F.OC1=NCCO1 | 33 | +8 | loss of hydrogen fluoride |
| NCCOC(=O)F | 40 | -4 |  |
| FC1=NCCO1.O | 59 | +16 | loss of water |
| OCC/N=C(\O)F | 69 | +9 |  |